Lowest calculated barriers found (gas phase, electronic energies; reactants and products apart; machine-learned potential)

C=C(CC)/N=C(/N)C(O)P
- CC[C@]1(C)N=C(N)[C@@H](P)O1: ΔE -0.86 ± 0.03 eV; Ea = 1.53 ± 0.03 eV
- C=C(CC)/N=C(/N)C=P.O: ΔE 0.34 ± 0.03 eV; Ea = 2.14 ± 0.03 eV  (loss of water)
- CC/C(C)=N/C(N)=C(/O)P: ΔE -0.06 ± 0.03 eV; Ea = 2.14 ± 0.03 eV  ([1,5] hydrogen shift)
- CCC1=N[C@H](N)[C@@H](O)PC1: ΔE -0.64 ± 0.03 eV; Ea = 2.82 ± 0.03 eV
- CC/C(CO)=N/C(N)=C\P: ΔE 0.10 ± 0.03 eV; Ea = 3.16 ± 0.03 eV  ([1,5] shift of a group)

CB(N)CCO.SC1C=NO1
- C[B-]1(CCO)[NH2+]C(S)C=NO1: ΔE -1.46 ± 0.03 eV; Ea = 1.62 ± 0.03 eV
- CB(N)CCO[C@H]1NO[C@@H]1S: ΔE -0.53 ± 0.03 eV; Ea = 2.15 ± 0.03 eV  (addition)

C/C=C(/CN)C(O)F
- C/C=C(\C=O)CN.F: ΔE 0.25 ± 0.02 eV; Ea = 1.69 ± 0.02 eV  (loss of hydrogen fluoride)
- C=C/C(=C/O)CN.F: ΔE 0.54 ± 0.02 eV; Ea = 2.32 ± 0.03 eV  (loss of hydrogen fluoride)
- CC(F)/C(=C/O)CN: ΔE -0.17 ± 0.03 eV; Ea = 2.53 ± 0.02 eV  ([1,3] shift of a group)
- CC[C@]1(CN)O[C@H]1F: ΔE 0.43 ± 0.02 eV; Ea = 2.86 ± 0.02 eV
- C=C/C(=C/F)CN.O: ΔE 0.78 ± 0.02 eV; Ea = 3.12 ± 0.03 eV  (loss of water)
- CC(O)/C(=C/F)CN: ΔE 0.17 ± 0.02 eV; Ea = 3.22 ± 0.02 eV  ([1,3] shift of a group)
- C/C=C\C(O)F.C=N: ΔE 1.01 ± 0.02 eV; Ea = 4.51 ± 0.02 eV

C[C@H]1C=C2CO[C@@H]21
- C/C=C/C1=COC1: ΔE -1.64 ± 0.01 eV; Ea = 0.83 ± 0.01 eV  (ring opening)
- C=C=CC(C)C=O: ΔE -2.01 ± 0.01 eV; Ea = 1.29 ± 0.09 eV
- CC1=CC(CO)=C1: ΔE -0.36 ± 0.01 eV; Ea = 2.70 ± 0.01 eV